Computed activation energies (gas phase, no zero-point energy; from a machine-learned potential)

# COC(S)(CF)C(C)C

| product | barrier (kcal/mol) | kind |
|---|---|---|
| CC(C)C(=S)CF.CO | 38.4 ± 0.6 | loss of methanol |
| CC(C)=C(S)CF.CO | 69.2 ± 0.7 | loss of methanol |
| CCC.COC(=S)CF | 80.0 ± 0.7 |  |
| CF.COC(=S)C(C)C | 82.7 ± 0.6 | loss of fluoromethane |


# C#C/N=C(/N=O)N=C=O

| product | barrier (kcal/mol) | kind |
|---|---|---|
| O=NC1=NC(=O)C=C=N1 | 19.6 ± 2.1 | ring closure (ring of 6) |
| O=c1onc2n1C=C=N2 | 55.5 ± 2.1 |  |
| O=NC1=NC(=O)C2=CN21 | 67.2 ± 2.2 |  |


# N1N[C@H]2O[C@@H]12

| product | barrier (kcal/mol) | kind |
|---|---|---|
| N=[NH+]/C=C/[O-] | 18.4 ± 0.3 |  |
| C1=[NH+][N-]CO1 | 64.8 ± 2.0 |  |


# N[C@@H]1[C@@H]2C=N[C@H]12

| product | barrier (kcal/mol) | kind |
|---|---|---|
| N=CC1C=NC1 | 34.0 ± 0.5 |  |